Isomers by computed energy, eV (gas phase, no zero-point energy; best shapes found)

C[C@H]1[SiH2]C[C@H]2C[C@H]2C1=O  0.00
C=C1C[C@H]1C(=O)[C@@H](C)[SiH3]  1.47 ± 0.03
C#CC/C=C(/O)C(C)[SiH3]  1.96 ± 0.03

---

C/C(C#N)=C1\[C]OCC1  0.00
CC1(C#N)C2=C1OCC2  1.11 ± 0.03
CC(=C=N)C1=C=CCO1  1.33 ± 0.03

---

O=C1CCC2=C1CC=NCO2  0.00
C=NC1CC12C(=O)CCC2=O  0.62 ± 0.03
O=C1CC=C2OCN[C@H]3C[C@@]123  0.80 ± 0.03
C=N[C@H]1C[C@]12C(=O)CC=C2O  0.86 ± 0.03

---

O=[N+]([O-])C1=C[C@H]2CC[C@@H]1C2  0.00
O=NOC1=C[C@H]2CC[C@@H]1C2  0.08 ± 0.03
[O-]/[N+](O)=C1\[C@H]2[C@H]3CC[C@@H]1[C@H]32  1.47 ± 0.03

---

O=C1C[C@H](O)C[C@H]1O  0.00
CC(=O)C(O)CC=O  0.18 ± 0.01
C[C@]1(O)OC=C[C@H]1O  0.32 ± 0.02
CC1=C(O)CC(O)O1  0.48 ± 0.01
C=C1O[C@H](O)C[C@H]1O  0.49 ± 0.01
CC(=O)C(O)/C=C/O  0.54 ± 0.01
C=C(O)C(O)CC=O  0.69 ± 0.01
C/C(O)=C(\O)CC=O  0.69 ± 0.01
CC(=O)[C@H]1C[C@H](O)O1  0.79 ± 0.01

---

CC1C=C(CN)C(F)=N1  0.00
Cn1ccc(CN)c1F  0.14 ± 0.03
CC1(F)N=CC=C1CN  0.23 ± 0.03
CN1CC=C2CNC21F  1.74 ± 0.03